Calculated barriers (electronic energies, gas phase)

Reactions of OC(F)(S)C1=CCC1
1. F.O=C(S)C1=CCC1; barrier 35.0 ± 0.6 kcal/mol
2. F.OC(=S)C1=CCC1; barrier 38.2 ± 0.6 kcal/mol
3. O=C(F)C1=CCC1.S; barrier 41.0 ± 0.6 kcal/mol
4. FC(=S)C1=CCC1.O; barrier 42.7 ± 0.6 kcal/mol

Reactions of CC1=C=COC(=O)O1
1. C#CC(C)=O.O=C=O; barrier 16.0 ± 0.3 kcal/mol
2. CC#CC=O.O=C=O; barrier 16.5 ± 0.3 kcal/mol

Reactions of CC(Br)(CS)CN=O
1. CC1(Br)CS[NH+]([O-])C1; barrier 23.5 ± 0.6 kcal/mol
2. CC(CS)(CBr)N=O; barrier 38.7 ± 2.1 kcal/mol
3. CC1(Br)[CH-][SH+]N(O)C1; barrier 48.7 ± 0.6 kcal/mol
4. CC1(Br)CSN(O)C1; barrier 49.0 ± 0.6 kcal/mol
5. Br.C=C(CS)CN=O; barrier 49.8 ± 0.6 kcal/mol
6. Br.C/C(=C/S)CN=O; barrier 53.1 ± 0.6 kcal/mol
7. CC(C)(Br)CSN=O; barrier 55.3 ± 0.6 kcal/mol

Reactions of C=C(C)C(C)C1=C(C)C1
1. CC1=C[C@@]12[C@H](C)C2(C)C; barrier 53.5 ± 0.4 kcal/mol
2. C[C@@H]1[C@@]23C[C@]2(C)C[C@@]13C; barrier 64.3 ± 2.0 kcal/mol
3. C/C=C1C=C\1C.C=CC; barrier 75.8 ± 0.4 kcal/mol

Reactions of CCOC1(C)C=N1
1. C=C(C=N)OCC; barrier 43.4 ± 2.1 kcal/mol
2. CC1=NC1.CC=O; barrier 44.0 ± 0.5 kcal/mol
3. CCOC(C)=C=N; barrier 54.2 ± 0.5 kcal/mol
4. CC1=CN1.CC=O; barrier 57.8 ± 0.5 kcal/mol
5. C=C.CC1(O)C=N1; barrier 69.5 ± 0.5 kcal/mol

Reactions of CCC(C)(C(=O)Br)C(F)(F)S
1. Br.CCC1(C)C(=O)SC1(F)F; barrier 31.7 ± 0.8 kcal/mol
2. CCC(C)(C(=O)Br)C(F)=S.F; barrier 46.5 ± 0.8 kcal/mol
3. CC[C@@]1(C)C(F)(F)S[C@@]1(O)Br; barrier 48.1 ± 0.8 kcal/mol
4. CC(C=O)(CCBr)C(F)(F)S; barrier 78.3 ± 0.8 kcal/mol
5. CCC(C)(S)C(F)(F)C(=O)Br; barrier 80.1 ± 0.9 kcal/mol
6. CCC(C)C(=O)Br.FC(F)=S; barrier 83.4 ± 0.8 kcal/mol

Reactions of C=C/C(=C\C(N)O)CC
1. C/C=C(\C=C(\N)O)CC; barrier 37.5 ± 0.7 kcal/mol
2. C=C/C(=C\C=O)CC.N; barrier 43.1 ± 0.6 kcal/mol
3. C=C/C(=C\C=N)CC.O; barrier 51.3 ± 0.6 kcal/mol
4. CCC(=C/CO)/C=C/N; barrier 52.8 ± 0.6 kcal/mol
5. C/C=C(/CC)[C@@H]1N[C@H]1O; barrier 63.6 ± 2.1 kcal/mol

Reactions of C[C@]12C[C@](O)(C1)C(Cl)(Cl)[SiH2]O2
1. CC1(O[SiH2]Cl)CC(O)=C(Cl)C1; barrier 37.6 ± 0.8 kcal/mol
2. CC1=CC(O)(C(Cl)(Cl)[SiH2]O)C1; barrier 67.0 ± 0.8 kcal/mol
3. C=C1CC(O)(C(Cl)(Cl)[SiH2]O)C1; barrier 68.1 ± 0.8 kcal/mol
4. CC1(C)CC(=O)C(Cl)(Cl)[SiH2]O1; barrier 78.6 ± 0.8 kcal/mol
5. CC1(O[SiH2]C(Cl)Cl)CC(=O)C1; barrier 86.3 ± 0.8 kcal/mol